Loss of water, calculated (gas phase, electronic energies; closed-shell steps only; from a machine-learned potential, ±0.7 kcal/mol)

(barrier; kcal/mol)
CSCC(N)(O)c1ccc(F)cc1>>CSCC(=N)c1ccc(F)cc1.O  52.0
NCC(N)(O)CCF>>N=C(CN)CCF.O  52.9
CP(C)CC(N)O>>CP(C)CC=N.O  55.1
CS(=O)(=O)CC(N)(O)C1CC1>>CS(=O)(=O)CC(N)=C1CC1.O  55.4
NC(O)(CO)CC1CCC1>>N=C(CO)CC1CCC1.O  57.6
N#CCC(N)(O)CC(=O)O>>N#CCC(=N)CC(=O)O.O  59.6
CCC(N)(O)CF>>C/C=C(/N)CF.O  60.0
CC(C)CC(N)O>>CC(C)/C=C/N.O  60.4
CC(=O)OCC(N)(O)F>>CC(=O)OCC(=N)F.O  63.0
C/C(=N\O)C(C)(O)CO>>C/C(CO)=C(/C)N=O.O  83.0